Computed reactions, easiest found (electronic energies, gas phase; closed-shell steps only)

From c1cnc(C2CCC2)nc1
  C1=NC2=CCCCC1C=N2   barrier 309 ± 9 kJ/mol, ΔE = 143 ± 3 kJ/mol
  C1=CNC(=C2CCC2)N=C1   barrier 325 ± 3 kJ/mol, ΔE = 105 ± 3 kJ/mol